Calculated start, saddle point and product (electronic energies, gas phase; ±1.3 kcal/mol)

COC(OC)N(O)S → COC(N=S)OC.O (loss of water)

Reactant (Å):
C 0.94 2.13 0.03
O 0.94 0.74 -0.28
C -0.24 0.11 0.05
O -0.16 -1.21 -0.37
C -0.05 -1.34 -1.78
N -0.46 0.12 1.48
O 0.58 -0.57 2.13
S -2.01 -0.41 1.94
H 0.11 2.63 -0.46
H 0.88 2.28 1.10
H 1.88 2.53 -0.35
H -1.10 0.63 -0.40
H -0.11 -2.40 -2.00
H -0.87 -0.82 -2.28
H 0.90 -0.94 -2.13
H 0.65 -1.42 1.66
H -2.05 -1.60 1.30

Transition state (Å), 41.0 kcal/mol above it:
C 0.94 2.15 0.10
O 0.95 0.76 -0.21
C -0.28 0.14 0.01
O -0.19 -1.15 -0.47
C -0.04 -1.24 -1.88
N -0.59 0.12 1.44
O 0.16 -1.13 2.00
S -2.22 -0.45 1.81
H 0.16 2.66 -0.48
H 0.76 2.31 1.16
H 1.91 2.53 -0.18
H -1.10 0.70 -0.45
H -0.05 -2.30 -2.12
H -0.88 -0.75 -2.37
H 0.89 -0.79 -2.20
H 0.34 -1.64 1.18
H -0.91 -1.46 2.31

Product (Å), at -10.7 kcal/mol:
C 0.09 2.41 -0.03
O 0.47 1.04 0.01
C -0.61 0.16 -0.03
O -0.15 -1.11 -0.33
C 0.36 -1.22 -1.65
N -1.16 0.05 1.32
O 1.29 -2.55 1.82
S -2.52 0.80 1.56
H -0.58 2.60 -0.87
H -0.39 2.72 0.89
H 1.01 2.97 -0.16
H -1.36 0.51 -0.75
H 0.58 -2.27 -1.80
H -0.38 -0.90 -2.38
H 1.27 -0.63 -1.76
H 0.77 -2.06 1.17
H 1.16 -2.05 2.62

Changing bonds at start, saddle and product (Å; atoms numbered as listed): N6–O7 1.42, 1.56, 3.61; S8–H17 1.35, 1.72, 4.77; O7–H17 2.95, 1.16, 0.96